Loss of hydrogen fluoride, calculated (gas phase, no zero-point energy; products apart; closed-shell steps only; machine-learned potential, ±3 kJ/mol)

barrier, reaction energy in kJ/mol
- CC(C)C(N)(F)C1=CN1 → CC(C)C(=N)C1=CN1.F: 162, 43
- CNC(F)COC=N → C/N=C\COC=N.F: 183, 70
- CC(C)C[C@H](F)[C@@H](O)BN → CC(C)C/C=C(/O)BN.F: 273, 54
- CC(C)(F)/C=C1/CCCO1 → CC(C)=C=C1CCCO1.F: 286, 129
- FCC=C=CCC1=CC1 → C=C=C=CCC1=CC1.F: 307, 78
- CC(F)C(C)(C)Cl → C[C@H]1C[C@@]1(C)Cl.F: 354, 103